Computed reactions, easiest found (gas phase, no zero-point energy; closed-shell steps only; machine-learned potential)

**C=C1CNC(C)CS1**
- C=C1C[NH2+]C(C)[CH-]S1: Ea = 284 ± 3 kJ/mol, energy change 264 ± 2 kJ/mol
- C[C@H]1C[C@@]2(CN1)CS2: Ea = 308 ± 9 kJ/mol, energy change 5 ± 2 kJ/mol
- C=C(S)CNC(=C)C: Ea = 333 ± 9 kJ/mol, energy change 54 ± 2 kJ/mol
- C=CCNC(C)C=S: Ea = 375 ± 9 kJ/mol, energy change 94 ± 2 kJ/mol
- C=CNCC(=S)CC: Ea = 422 ± 9 kJ/mol, energy change 60 ± 2 kJ/mol
- C=C(C/N=C/C)SC: Ea = 440 ± 2 kJ/mol, energy change 63 ± 2 kJ/mol